Calculated barriers (gas phase, electronic energies; closed-shell steps only)

{
 "reactant": "C=C(C)C(C=O)CC1CC1",
 "reactions_kcal_mol": [
  {
   "product": "C[C@@H]1C[C@@]1(C=O)CC1CC1",
   "barrier": 68,
   "error": 1
  },
  {
   "product": "C=CCCC(C=O)C(=C)C",
   "barrier": 71,
   "error": 2
  },
  {
   "product": "C=C(C)/C=C/C1CC1.C=O",
   "barrier": 76,
   "error": 1,
   "type": "loss of formaldehyde"
  },
  {
   "product": "CC1(C)C(C=O)CC12CC2",
   "barrier": 78,
   "error": 2
  },
  {
   "product": "CC(C)=C(C=O)CC1CC1",
   "barrier": 82,
   "error": 1,
   "type": "[1,3] hydrogen shift"
  },
  {
   "product": "CC1(C)[C@@H]2C[C@@H]2C[C@@H]1C=O",
   "barrier": 96,
   "error": 1
  }
 ]
}


{
 "reactant": "CSC(C)C=O",
 "reactions_kcal_mol": [
  {
   "product": "C/C=C/O.C=S",
   "barrier": 46,
   "error": 1
  },
  {
   "product": "CS/C(C)=C\\O",
   "barrier": 68,
   "error": 1,
   "type": "[1,3] hydrogen shift"
  },
  {
   "product": "C=CSC.C=O",
   "barrier": 84,
   "error": 1,
   "type": "loss of formaldehyde"
  }
 ]
}


{
 "reactant": "C=CCCC(C=O)C(C)C",
 "reactions_kcal_mol": [
  {
   "product": "C=CCC/C(=C/O)C(C)C",
   "barrier": 74,
   "error": 1,
   "type": "[1,3] hydrogen shift"
  },
  {
   "product": "C=CCCC=C=O.CCC",
   "barrier": 80,
   "error": 1
  },
  {
   "product": "C=CCCCC(C)C.[C-]#[O+]",
   "barrier": 85,
   "error": 1,
   "type": "loss of carbon monoxide"
  },
  {
   "product": "C.C=CCCC(C=C)C=O",
   "barrier": 95,
   "error": 2,
   "type": "loss of methane"
  }
 ]
}


{
 "reactant": "O=CC(COC(F)(F)F)c1ccccc1",
 "reactions_kcal_mol": [
  {
   "product": "O/C=C(/COC(F)(F)F)c1ccccc1",
   "barrier": 73,
   "error": 1,
   "type": "[1,3] hydrogen shift"
  },
  {
   "product": "O/C=C(\\COC(F)(F)F)c1ccccc1",
   "barrier": 74,
   "error": 1,
   "type": "[1,3] hydrogen shift"
  }
 ]
}


{
 "reactant": "CC(=O)CCC(C=O)C1CC1",
 "reactions_kcal_mol": [
  {
   "product": "CC1=CC[C@@H](C2CC2)[C@@H](O)O1",
   "barrier": 38,
   "error": 1
  },
  {
   "product": "C=CC(C)=O.O/C=C/C1CC1",
   "barrier": 52,
   "error": 1
  },
  {
   "product": "CC/C=C(\\C=O)CCC(C)=O",
   "barrier": 76,
   "error": 2
  },
  {
   "product": "CC(=O)CC/C(=C/O)C1CC1",
   "barrier": 76,
   "error": 1,
   "type": "[1,3] hydrogen shift"
  },
  {
   "product": "C1CC1.CC(=O)CCC=C=O",
   "barrier": 96,
   "error": 1
  }
 ]
}


{
 "reactant": "O=C[C@@H](CC(=O)O)[C@H]1CO1",
 "reactions_kcal_mol": [
  {
   "product": "OC1(O)CC(C2CO2)=CO1",
   "barrier": 47,
   "error": 1
  },
  {
   "product": "O=C1C[C@@H]([C@H]2CO2)[C@@H](O)O1",
   "barrier": 49,
   "error": 1
  },
  {
   "product": "C[C@H](C=O)[C@H]1CO1.O=C=O",
   "barrier": 77,
   "error": 1,
   "type": "loss of carbon dioxide"
  },
  {
   "product": "O.O=C=C[C@H](C=O)[C@H]1CO1",
   "barrier": 80,
   "error": 1,
   "type": "loss of water"
  },
  {
   "product": "C=O.O=C(O)/C=C/C1CO1",
   "barrier": 81,
   "error": 1,
   "type": "loss of formaldehyde"
  },
  {
   "product": "O=COC(=O)CCC1CO1",
   "barrier": 90,
   "error": 1
  }
 ]
}